Computed reactions and their energies (gas phase, electronic energies; reactants and products apart; closed-shell steps only; from a machine-learned potential)

From C=C(O)SCC.C=C1NCC1=S
1. CCSC(=O)CC1(C)NCC1=S; reaction energy -1.92 ± 0.04 eV
2. C=C1NCC1SCC(=O)SCC; reaction energy -1.61 ± 0.04 eV
From COC(=O)OO
1. COC1(O)OO1; reaction energy 0.96 ± 0.01 eV
2. COO.O=C=O; reaction energy -0.21 ± 0.01 eV
From CO[C@H](C)[C@@H](CF)[C@H](N)F
1. CO[C@H](C)[C@H](C=N)CF.F; reaction energy 0.79 ± 0.03 eV
2. COC(C)/C(=C/N)CF.F; reaction energy 0.68 ± 0.03 eV
3. COC(C)/C(=C\F)CF.N; reaction energy 1.11 ± 0.03 eV
4. COC(C)CCF.N=CF; reaction energy 0.88 ± 0.03 eV